[1,5] hydrogen shift: 10 computed examples (gas phase, electronic energies; closed-shell steps only; ±0.03 eV)

(barrier, reaction energy; eV)
C/C(=C1\CN=C1F)C(C)(O)Br>>C=C(C1=C(F)NC1)C(C)(O)Br  3.98  0.43
N=C1C=NCC(N)=C1F>>N=C1CN=CC(N)=C1F  3.79  0.10
C#C/N=C\C[SiH2]C>>C=C=N/C=C/[SiH2]C  2.11  -0.36
CC=C=C(/C=C\O)NN>>C/C=C/C(=C\C=O)NN  0.48  -1.06
CC1=C(C#N)CCN1O>>C=C1C(=C=N)CCN1O  2.95  1.37
CC(C)=C(N)C(=O)C(C)O>>C=C(C)/C(N)=C(\O)C(C)O  1.55  0.56
C#C/N=C(/F)CC>>C=C=N/C(F)=C/C  2.24  -0.20
COC/[O+]=C(/C)[SiH3]>>C[OH+]COC(C)=[SiH2]  2.30  1.56
C/C(N)=N/C(C)=C(/C)N>>CC(=N)/N=C(/C)C(C)N  1.71  0.28
N=C1C=NCC(N)=C1F>>Nc1cncc(N)c1F  3.72  -0.95